Calculated reaction energies (gas phase, no zero-point energy; reactants and products apart; closed-shell steps only)

{"reactant": "CC#CN(S)COC", "reactions_kcal_mol": [{"product": "CC=C=[N+]([S-])COC", "reaction_energy": 3.2, "error": 0.6, "type": "[1,4] hydrogen shift"}, {"product": "COCN=C=C(C)S", "reaction_energy": -23.5, "error": 0.6, "type": "[1,3] shift of a group"}]}

{"reactant": "C=C(C)/C=C/N.O=CC1=COO1", "reactions_kcal_mol": [{"product": "C[C@]1(/C=C/N)COC=C2OO[C@H]21", "reaction_energy": -14.2, "error": 0.8, "type": "[4+2] cycloaddition"}, {"product": "C=C(C)[C@H](C=N)[C@@]1(C=O)COO1", "reaction_energy": -22.3, "error": 0.8, "type": "addition"}]}

{"reactant": "N/C(Cl)=C\\P", "reactions_kcal_mol": [{"product": "Cl.N=C=CP", "reaction_energy": 23.5, "error": 0.4, "type": "loss of hydrogen chloride"}, {"product": "N=C(Cl)CP", "reaction_energy": -5.1, "error": 0.3}, {"product": "N=C(Cl)C=P.[H][H]", "reaction_energy": 32.0, "error": 0.4, "type": "loss of hydrogen"}]}

{"reactant": "OC[C@H]1C[C@@H]2[C@H](S)[C@H]12", "reactions_kcal_mol": [{"product": "OC[C@H]1CC[C@@H]1C=S", "reaction_energy": -10.3, "error": 0.6}, {"product": "OC[C@@H]1C[C@@H](C=S)C1", "reaction_energy": -9.1, "error": 0.6}, {"product": "OC[C@H]1C=C[C@H](S)C1", "reaction_energy": -29.1, "error": 0.6}, {"product": "OCC1=CC([CH-][SH2+])C1", "reaction_energy": 59.8, "error": 0.6}, {"product": "C=C1C[C@@H]2[C@H](S)[C@H]12.O", "reaction_energy": 12.2, "error": 0.6, "type": "loss of water"}]}

{"reactant": "C=NSC(F)CC", "reactions_kcal_mol": [{"product": "C=NS/C=C\\C.F", "reaction_energy": 12.5, "error": 0.5, "type": "loss of hydrogen fluoride"}, {"product": "C/C=C\\F.CN=S", "reaction_energy": 40.0, "error": 2.1}, {"product": "C=N.CCC(F)=S", "reaction_energy": 8.2, "error": 0.5}]}

{"reactant": "C=C(F)C(C)Cl.CC/C=C/N", "reactions_kcal_mol": [{"product": "CC[C@H](C=N)[C@](C)(F)[C@@H](C)Cl", "reaction_energy": -27.2, "error": 0.8, "type": "addition"}, {"product": "C/C=C/[C@H](N)C[C@@H](F)[C@H](C)Cl", "reaction_energy": -22.9, "error": 0.8, "type": "addition"}, {"product": "CC[C@H](C=N)C[C@H](F)[C@@H](C)Cl", "reaction_energy": -26.3, "error": 0.8, "type": "addition"}, {"product": "CC/C=C/N[C@](C)(F)[C@H](C)Cl", "reaction_energy": -27.3, "error": 0.8, "type": "addition"}]}